Calculated reactions, lowest barriers found (gas phase, no zero-point energy; relative to separate molecules; machine-learned potential, ±0.04 eV)

From O=C1C=C([SiH3])C(=O)N1.c1ccoc1

| product | barrier (eV) | reaction energy (eV) | kind |
|---|---|---|---|
| O=C1NC(=O)[C@@]2([SiH3])[C@H]3C=C[C@H](O3)[C@@H]12 | 0.58 | -0.58 | [4+2] cycloaddition |
| O=C1C=C([SiH3])C(OC2C=CCO2)=N1 | 1.74 | +0.80 | addition |
| O=C1N=C(OC2C=COC2)C=C1[SiH3] | 2.04 | +0.83 | addition |
| O=C1NC2=C[C@]1([SiH3])[C@@H]1OC=C[C@@H]1O2 | 2.99 | +2.79 | [4+2] cycloaddition |
| O=C1NC2=C([SiH3])[C@H]1[C@@H]1C=CO[C@@H]1O2 | 3.03 | +2.70 | [4+2] cycloaddition |

---

From CSC1=CC(=O)NC1=O.c1ccoc1

| product | barrier (eV) | reaction energy (eV) | kind |
|---|---|---|---|
| CS[C@]12C(=O)NC(=O)[C@H]1[C@H]1C=C[C@@H]2O1 | 0.84 | -0.45 | [4+2] cycloaddition |
| CSC1=CC(OC2CC=CO2)=NC1=O | 2.12 | +0.76 | addition |
| CSC1=CC(=O)N=C1OC1CC=CO1 | 2.13 | +0.75 | addition |
| CSC1=CC(=O)N=C1OC1C=COC1 | 2.15 | +0.86 | addition |
| CSC1=CC(=O)N(C2CC=CO2)C1=O | 2.45 | -0.15 | addition |
| CSC1=C2NC(=O)[C@H]1[C@H]1OC=C[C@H]1O2 | 2.96 | +2.71 | [4+2] cycloaddition |
| CSC1=C2NC(=O)[C@H]1[C@@H]1OC=C[C@@H]1O2 | 2.99 | +2.68 | [4+2] cycloaddition |
| CS[C@]12C=C(NC1=O)O[C@@H]1OC=C[C@@H]12 | 3.18 | +2.85 | [4+2] cycloaddition |